Loss of methanethiol: 4 computed examples (gas phase, electronic energies; closed-shell steps only; ±0.6 kcal/mol)

(barrier; kcal/mol)
[BH3-]N(C#[S+])CS>>CS.[BH2-]=NC#[S+]  38.2
CCC(S)(Cl)SC>>CCC(=S)Cl.CS  38.6
C=C(SC)/C(=C\NC)OC>>C=C=C(/C=N/C)OC.CS  52.3
CO[C@@]1(SC)C[C@H]1C=S>>COC1=CC1C=S.CS  82.3